Calculated relative energies of isomers, kcal/mol (electronic energies, gas phase; best shapes found; ±0.5 kcal/mol)

| isomer | energy |
|---|---|
| CC1NP1CN | 0 |
| C/C=[NH+]\[P-]CN | 9 |
| C/C=[NH+]/[P-]CN | 13 |